Computed reactions, easiest found (gas phase, electronic energies; relative to separate molecules; products apart, ions in contact; ±0.8 kcal/mol)

Reactant: CC(=O)OC(F)(F)F.NO
Product: CC(=O)[NH2+]O.[O-]C(F)(F)F
Barrier: 11.2 kcal/mol
Reaction energy: 2.9 kcal/mol

Reactant: CC(=O)OC(F)(F)F.NO
Product: CC(=O)ON.OC(F)(F)F
Barrier: 24.7 kcal/mol
Reaction energy: -9.4 kcal/mol

Reactant: CC(=O)OC(F)(F)F.NO
Product: CC(O)(NO)OC(F)(F)F
Barrier: 32.6 kcal/mol
Reaction energy: -6.3 kcal/mol

Reactant: CN(C)/C=C/N.O=C(F)OCF
Product: C[N+](C)=C[C@H](N)[C@]([O-])(F)OCF
Barrier: 17.4 kcal/mol
Reaction energy: 12.5 kcal/mol

Reactant: CN(C)/C=C/N.O=C(F)OCF
Product: CN(C)/C=C/NC(=O)F.OCF
Barrier: 32.0 kcal/mol
Reaction energy: -8.5 kcal/mol

Reactant: CN(C)/C=C/N.O=C(F)OCF
Product: CN(C)[C@H](C=N)[C@@](O)(F)OCF
Barrier: 36.5 kcal/mol
Reaction energy: -8.1 kcal/mol

Reactant: CN(C)/C=C/N.O=C(F)OCF
Product: CN(C)[C@H](OC(=O)F)[C@H](N)CF
Barrier: 54.1 kcal/mol
Reaction energy: -21.4 kcal/mol

Reactant: CN(C)/C=C/N.O=C(F)OCF
Product: C/N=C\[C@H](N)[C@@](F)(OC)OCF
Barrier: 86.4 kcal/mol
Reaction energy: -0.6 kcal/mol